Calculated reactions (electronic energies, gas phase; relative to separate molecules; closed-shell steps only; machine-learned potential)

Reactant: CN[C@@H]1[C@@H]2C[C@@](C)(NO)[C@]12C
Product: C=C(C[C@@H]1[C@@H](C)[C@@H]1NC)NO
Barrier: 319 ± 3 kJ/mol


Reactant: NCc1nccc([SiH3])n1
Product: NCC1=NC=CC(=[SiH2])N1
Barrier: 231 ± 3 kJ/mol

Reactant: NCc1nccc([SiH3])n1
Product: [SiH3]C1=NC2(CN2)N=CC1
Barrier: 322 ± 3 kJ/mol

Reactant: NCc1nccc([SiH3])n1
Product: NC[C@@H]1N=C[C@H]2[SiH2]C2=N1
Barrier: 421 ± 3 kJ/mol


Reactant: CN[C@@H](O)/C(C)=C(\C)[C@@H](O)F
Product: CNC(O)/C(C)=C(\C)C=O.F
Barrier: 165 ± 3 kJ/mol


Reactant: Nc1ccc(-c2ncccn2)cc1
Product: N=C1C=CC(c2ncccn2)=CC1
Barrier: 338 ± 4 kJ/mol

Reactant: Nc1ccc(-c2ncccn2)cc1
Product: Nc1ccc(C2=NC=C[C]N2)cc1
Barrier: 368 ± 4 kJ/mol


Reactant: C=C1CCC(=C=NBr)OC1C
Product: Br.C=C1CC=C(C#N)OC1C
Barrier: 60 ± 9 kJ/mol

Reactant: C=C1CCC(=C=NBr)OC1C
Product: C/C=C1/CCC(=O)/C(=N/Br)C1
Barrier: 137 ± 3 kJ/mol

Reactant: C=C1CCC(=C=NBr)OC1C
Product: C=C1CCC(C#N)[O+]=C1C.[Br-]
Barrier: 238 ± 9 kJ/mol

Reactant: C=C1CCC(=C=NBr)OC1C
Product: C=C(CC=C=C=NBr)C(C)O
Barrier: 342 ± 4 kJ/mol


Reactant: CN1CNOC1CC#N
Product: CNCNO/C=C/C#N
Barrier: 237 ± 3 kJ/mol

Reactant: CN1CNOC1CC#N
Product: CN(/C=C/C#N)CNO
Barrier: 269 ± 3 kJ/mol

Reactant: CN1CNOC1CC#N
Product: CN1CN2OC1CC2=N
Barrier: 296 ± 3 kJ/mol

Reactant: CN1CNOC1CC#N
Product: CN1CNOC1C=C=N
Barrier: 409 ± 3 kJ/mol


Reactant: CC#CC(C)(Cl)C(C)C
Product: C=C(C#CC)C(C)C.Cl
Barrier: 194 ± 3 kJ/mol

Reactant: CC#CC(C)(Cl)C(C)C
Product: CC#CC(C)=C(C)C.Cl
Barrier: 203 ± 3 kJ/mol

Reactant: CC#CC(C)(Cl)C(C)C
Product: C=C=C=C(C)C(C)C.Cl
Barrier: 210 ± 3 kJ/mol

Reactant: CC#CC(C)(Cl)C(C)C
Product: CC1=C(Cl)C1(C)C(C)C
Barrier: 246 ± 9 kJ/mol

Reactant: CC#CC(C)(Cl)C(C)C
Product: C=CC.CC=C=C(C)Cl
Barrier: 268 ± 3 kJ/mol

Reactant: CC#CC(C)(Cl)C(C)C
Product: CC#CC(C)(C)C(C)Cl
Barrier: 272 ± 3 kJ/mol


Reactant: C=C/C=C(\F)Br.CN1C=C(C#N)N1C
Product: CN1C=C(C2=NC(F)(Br)C=CC2)N1C
Barrier: 118 ± 4 kJ/mol

Reactant: C=C/C=C(\F)Br.CN1C=C(C#N)N1C
Product: C=C=CC(F)(Br)C(=N)C1=CN(C)N1C
Barrier: 221 ± 4 kJ/mol


Reactant: C=Cc1ccnc(C(F)F)n1
Product: C=CC1=CC=NC(=C(F)F)N1
Barrier: 329 ± 3 kJ/mol

Reactant: C=Cc1ccnc(C(F)F)n1
Product: C=CC1=N/C(=C\F)N=CC1F
Barrier: 416 ± 3 kJ/mol


Reactant: CC(=C=N)C(=O)CSN
Product: CC1=C(CSN)OC1=N
Barrier: 110 ± 3 kJ/mol

Reactant: CC(=C=N)C(=O)CSN
Product: C/C(C=N)=C([O-])/C=[S+]/N
Barrier: 220 ± 3 kJ/mol

Reactant: CC(=C=N)C(=O)CSN
Product: CC(=C=N)/C(O)=C/SN
Barrier: 273 ± 3 kJ/mol

Reactant: CC(=C=N)C(=O)CSN
Product: Cc1cnoc1CSN
Barrier: 277 ± 3 kJ/mol


Reactant: FC(F)(F)Oc1ccnc(Cl)n1
Product: O=c1ccnc(Cl)n1C(F)(F)F
Barrier: 288 ± 4 kJ/mol

Reactant: FC(F)(F)Oc1ccnc(Cl)n1
Product: Fc1ccnc(Cl)n1.O=C(F)F
Barrier: 293 ± 4 kJ/mol

Reactant: FC(F)(F)Oc1ccnc(Cl)n1
Product: FC1C=C=NC(Cl)=N1.O=C(F)F
Barrier: 454 ± 4 kJ/mol

Reactant: FC(F)(F)Oc1ccnc(Cl)n1
Product: FC(F)(F)OC1=C=CNC(Cl)=N1
Barrier: 502 ± 4 kJ/mol

Reactant: FC(F)(F)Oc1ccnc(Cl)n1
Product: FC(F)(F)OC1=C=CN=C(Cl)N1
Barrier: 543 ± 4 kJ/mol


Reactant: C[Si@@H]1CN[C@H](N)CN1
Product: C[SiH](CN)NCC=N
Barrier: 248 ± 2 kJ/mol